Computed reactant, transition state and product (electronic energies, gas phase; ±0.6 kcal/mol)

CNCNC#CC=O → C[NH2+]CN=C=C=C[O-] ([1,3] hydrogen shift)

Reactant (Å):
C 0.8 -0.1 -2.5
N 1.8 0.1 -1.4
C 1.2 -0.3 -0.1
N 0.3 0.8 0.4
C -0.6 0.5 1.2
C -1.5 0.2 2.0
C -2.6 -0.0 2.9
O -3.0 -1.1 3.2
H -0.0 0.6 -2.3
H 1.3 0.3 -3.4
H 0.5 -1.1 -2.6
H 2.6 -0.5 -1.5
H 2.0 -0.5 0.6
H 0.5 -1.2 -0.2
H 0.8 1.7 0.4
H -3.0 0.9 3.4

Transition state (Å), 40.1 kcal/mol above it:
C 0.8 -0.1 -2.5
N 1.5 0.1 -1.3
C 1.1 -0.6 -0.0
N 0.6 0.6 0.7
C -0.5 0.5 1.4
C -1.4 0.4 2.1
C -2.6 0.4 3.0
O -3.2 -0.6 3.4
H -0.3 0.0 -2.3
H 1.1 0.6 -3.3
H 0.9 -1.1 -2.8
H 2.5 0.1 -1.4
H 1.9 -1.1 0.4
H 0.3 -1.4 -0.3
H 1.1 1.0 -0.6
H -2.9 1.4 3.3

Product (Å), at 25.6 kcal/mol:
C 0.3 -0.1 -1.6
N 1.6 0.1 -1.0
C 1.7 -0.2 0.5
N 1.0 0.8 1.2
C -0.3 0.5 1.3
C -1.5 0.3 1.4
C -2.9 0.1 1.5
O -3.5 -0.9 1.1
H -0.4 0.5 -1.1
H 0.3 0.2 -2.7
H 0.1 -1.2 -1.6
H 2.3 -0.4 -1.5
H 2.7 -0.2 0.7
H 1.3 -1.2 0.6
H 1.9 1.1 -1.1
H -3.5 0.9 2.1

Changing bonds at start, saddle and product (Å; atoms numbered as listed): N4–H15 1.01, 1.39, 2.46; N2–H15 2.56, 1.24, 1.02


COC[C@H]1N[C@@H]1C=O → COC/C=[NH+]/C=C\[O-] (ring opening)

Reactant (Å):
C 0.1 -0.5 1.6
N -0.6 -1.7 1.1
C -0.7 -0.4 0.4
C -0.4 0.1 2.8
O -1.6 -0.1 3.2
C -0.0 -0.3 -0.9
O 0.2 1.0 -1.2
C 0.9 1.2 -2.5
H 1.2 -0.5 1.5
H -1.4 -1.8 1.6
H -1.6 0.1 0.5
H 0.2 0.8 3.4
H 0.9 -0.9 -0.9
H -0.7 -0.7 -1.7
H 1.8 0.7 -2.5
H 1.0 2.3 -2.6
H 0.2 0.8 -3.3

Transition state (Å), 40.7 kcal/mol above it:
C 0.3 -0.7 2.2
N -0.5 -1.1 1.1
C -0.4 0.0 0.3
C -0.4 -0.5 3.5
O -1.6 -0.6 3.6
C 0.1 -0.1 -1.1
O -0.1 1.2 -1.7
C 0.4 1.1 -3.0
H 1.3 -0.7 2.0
H -1.4 -1.5 1.3
H -0.6 1.0 0.8
H 0.3 -0.3 4.3
H 1.1 -0.4 -1.1
H -0.5 -0.9 -1.6
H 1.5 0.9 -3.1
H 0.2 2.1 -3.5
H -0.2 0.4 -3.6

Product (Å), at 6.2 kcal/mol:
C 0.2 -0.0 2.6
N 0.1 -0.2 1.3
C 0.8 0.2 0.3
C -0.7 -0.7 3.4
O -1.6 -1.4 2.9
C 0.4 -0.1 -1.1
O -0.1 1.0 -1.8
C -0.4 0.7 -3.1
H 1.0 0.6 3.0
H -0.7 -0.8 1.1
H 1.6 0.9 0.5
H -0.7 -0.6 4.5
H 1.2 -0.6 -1.6
H -0.4 -0.9 -1.1
H 0.5 0.4 -3.6
H -0.7 1.7 -3.6
H -1.1 -0.0 -3.2

Bond lengths, start to saddle to product (Å; atoms in order): C1–C3 1.49, 2.08, 2.44


COc1ccc([C@H]2N[C@@H]2C(F)(F)F)cc1 → COc1ccc(C(=N)CC(F)(F)F)cc1

Reactant (Å):
C -0.1 1.7 1.0
N 0.5 1.5 2.3
C 1.3 2.1 1.3
C -0.4 0.5 0.2
C -1.2 0.5 -0.9
C -1.5 -0.6 -1.7
C -0.9 -1.8 -1.3
O -1.2 -2.9 -2.2
C -0.6 -4.1 -1.9
C -0.1 -1.9 -0.2
C 0.2 -0.8 0.6
C 1.6 3.6 1.3
F 0.6 4.3 1.8
F 1.9 4.1 0.1
F 2.6 3.8 2.1
H -0.8 2.5 0.9
H 0.1 2.2 3.0
H 2.1 1.5 0.9
H -1.7 1.5 -1.2
H -2.1 -0.5 -2.5
H -0.9 -4.5 -0.9
H 0.5 -4.0 -1.9
H -0.9 -4.8 -2.6
H 0.4 -2.8 0.1
H 0.8 -0.8 1.4

Transition state (Å), 66.5 kcal/mol above it:
C 0.2 1.7 1.0
N 0.1 1.7 2.4
C 1.2 2.5 0.3
C -0.2 0.5 0.3
C -1.0 0.5 -0.9
C -1.3 -0.6 -1.5
C -0.9 -1.9 -1.1
O -1.3 -2.9 -1.8
C -0.8 -4.2 -1.4
C -0.1 -2.0 0.1
C 0.2 -0.8 0.7
C 1.8 3.7 1.0
F 0.9 4.6 1.5
F 2.5 4.4 0.1
F 2.7 3.4 1.9
H -0.5 2.5 0.8
H -0.6 1.1 2.7
H 1.3 2.4 -0.7
H -1.3 1.5 -1.2
H -2.0 -0.6 -2.4
H -1.2 -4.5 -0.4
H 0.3 -4.3 -1.4
H -1.2 -4.9 -2.1
H 0.3 -2.9 0.4
H 0.9 -0.8 1.6

Product (Å), at -16.8 kcal/mol:
C 0.5 1.6 1.1
N 0.6 1.6 2.3
C 0.9 2.7 0.2
C -0.0 0.4 0.3
C -0.7 0.5 -0.9
C -1.2 -0.6 -1.6
C -0.9 -1.9 -1.0
O -1.4 -3.0 -1.8
C -1.1 -4.3 -1.3
C -0.2 -2.1 0.2
C 0.2 -0.9 0.8
C 1.4 3.9 1.0
F 0.6 4.5 1.8
F 1.8 4.9 0.1
F 2.6 3.6 1.7
H -0.0 3.1 -0.3
H 0.2 0.8 2.8
H 1.6 2.4 -0.5
H -0.9 1.4 -1.3
H -1.7 -0.6 -2.5
H -1.6 -4.5 -0.3
H -0.0 -4.4 -1.2
H -1.5 -4.9 -2.0
H 0.0 -3.0 0.6
H 0.8 -1.0 1.7

Changing bonds at start, saddle and product (Å; atoms numbered as listed): C1–H16 1.08, 1.15, 2.14; N2–C3 1.46, 2.48, 2.41; C3–H16 2.18, 1.82, 1.09